Calculated reactions, lowest barriers found (electronic energies, gas phase; products apart; machine-learned potential, ±0.02 eV)

Start: CC1(CF)[BH2-][NH+]1CN
* CC1(CF)[BH2-]N1C[NH3+], barrier 2.29 eV, ΔE = +1.66 eV
* C=N.CC1(CF)[BH2-][NH2+]1, barrier 2.55 eV, ΔE = +0.92 eV